Isomers by computed energy, kcal/mol (gas phase, electronic energies; best shapes found; ±0.6 kcal/mol)

| isomer | energy |
|---|---|
| CCC1(Cl)NN=CN1O | 0.0 |
| CC[C@@]1(Cl)NN[C@H]2ON21 | 12.4 |
| CC[C-](Cl)/[NH+]=N\C=N\O | 32.4 |